CC1=CC(=O)OC1=O with 6 partners: lowest calculated barriers found (gas phase, no zero-point energy; relative to separate molecules; ±3 kJ/mol)

| partner | products | barrier (kJ/mol) | reaction energy (kJ/mol) |
|---|---|---|---|
| phenol | CC1=CC(=O)O[C@]1(O)[C@@H]1C=CC=CC1=O | 126 | 43 |
| hydrogen bromide | CC1=CC(O)(Br)OC1=O | 84 | 1 |
| cyclopentadiene | CC1=C[C@]2(OC1=O)O[C@@H]1C=C[C@H]2C1 | 106 | -8 |
| 1,3-butadiene | C[C@]12CC=CC[C@H]1C(=O)OC2=O | 77 | -164 |
| methanethiol | CSC(=O)/C=C(/C)C(=O)O | 154 | -27 |
| phosphaethene | C=C1C(=O)OC(=O)C1PC | 69 | -109 |